Calculated reaction energies (gas phase, electronic energies; products apart; closed-shell steps only; machine-learned potential, ±0.8 kcal/mol)

C[C@H]1[C@@H:1](C)[C@@H:2]1[S:3]C(OC#N)=[S:4]>>CC1[C:1](C)=[CH:2]1.N#COC(=[S:3])[SH:4]
broken C1–H5, C2–S3; formed S4–H5
energy change 52.0 kcal/mol